Isomers, calculated energies in kcal/mol (gas phase, no zero-point energy; best shapes found; ±0.7 kcal/mol)

CC[C@@]1(Cl)CC[C@@]1(C)C#N < [C-]#[N+]C(Cl)(CC)CCC=C < CCC1(Cl)CCC(C)=C=N1
0.0, 25.6, 35.5

---

Nc1ccc(/C=C\CCl)cc1 < NC1=CC/C(=C\C=C/Cl)C=C1 < NC1=CC/C(=C\C=C\Cl)C=C1 < N=C1C=CC(/C=C\CCl)=CC1
0.0, 26.6, 27.2, 27.9

---

O=[N+]=C=C/C=C(\[O-])CF < O=C1[C@@H](F)[C@@H]2/C(=N\O)[C@H]12 < O=NC1=CC1C(=O)CF < O=NC1=CC1/C(O)=C\F
0.0, 19.3, 45.3, 58.3

---

C#CC(N)C#CCC(=C)C#N < C#C/C(=N\C=C=C)C(N)C#C < C#CC(N)C(=C=C)N=C=C=C
0.0, 32.2, 41.3

---

C[C@@H](C=O)[C@@H](N)[C@](C)(Cl)Br < C[C@H](C=O)[C@@H](N)[C@](C)(Cl)Br < C/C(=C/O)[C@@H](N)[C@](C)(Cl)Br
0.0, 1.8, 2.1

---

CC(=S)C1(C)CCSC1 < CC(=S)CC1(C)CCS1 < CC(=S)/C=C(\C)CCS < C=C(CCS)CC(C)=S < C/C(S)=C\C1(C)CCS1
0.0, 13.9, 16.6, 18.3, 19.1